Loss of hydrogen fluoride, calculated (gas phase, electronic energies; products apart; closed-shell steps only; ±0.03 eV)

(reaction energy; eV)
- COC#COC(C)(N)F → COC#COC(C)=N.F: 0.55
- CO/C(C)=N/[C@H](F)[C@H](C)Cl → CO/C(C)=N/C=C(\C)Cl.F: 0.55
- C/C=C/C(F)(CC)OC → CC=C=C(CC)OC.F: 1.36
- C[C@H](F)[C@H](C)OCO → C/C=C(\C)OCO.F: 0.61
- FCCC1=C(F)OC1 → C=CC1=C(F)OC1.F: 0.39
- C=C(C)/C(=N/S)C(F)CC → C=C(C)C(/C=C/C)=N/S.F: 0.41
- O=C[C@H](O)[C@]1(F)C[C@@H]1Cl → F.O=CC(O)C1=C(Cl)C1: 1.57